Calculated reaction energies (gas phase, electronic energies; reactants and products apart; closed-shell steps only; machine-learned potential, ±0.6 kcal/mol)

**CC(CF)CP.O=C1[C@@H]2[C@H](S)[C@H]12**

| product | reaction energy (kcal/mol) | kind |
|---|---|---|
| C[C@@H](CF)CPO[C@@H]1[C@H]2[C@@H](S)[C@@H]12 | -23 | addition |
| C[C@@H](CF)CPC(=O)[C@H]1C[C@H]1S | -47 |  |


**CC/N=C1\CCC1CC**

| product | reaction energy (kcal/mol) | kind |
|---|---|---|
| C/C=N\C(=C/CC)CC | -4 |  |
| CCNC1=C(CC)CC1 | 8 | [1,3] hydrogen shift |
| C.C=NC1=CCC1CC | 26 | loss of methane |


**FOC1=CCC1.[SiH3][C@@H]1[C@H]2O[C@@H]12**

| product | reaction energy (kcal/mol) | kind |
|---|---|---|
| F[SiH2][C@H]1[C@@H]2O[C@@H]21.O=C1CCC1 | -144 |  |


**C/C=C(\CC)C(O)OC**

| product | reaction energy (kcal/mol) | kind |
|---|---|---|
| C/C=C(/C=O)CC.CO | 8 | loss of methanol |
| C=O.CCC(=CO)CC | 16 | loss of formaldehyde |


**CNCS.O=C=C(Cl)C=S**

| product | reaction energy (kcal/mol) | kind |
|---|---|---|
| CNCS/C(O)=C(/Cl)C=S | -26 | addition |
| CN(C=S)CS.O=C=CCl | -6 |  |


**C#CC(=C=C)NC**

| product | reaction energy (kcal/mol) | kind |
|---|---|---|
| C#C/C(C=C)=N\C | -20 | [1,3] hydrogen shift |
| C=C=C=C=C.C=N | 21 |  |
| C=C1C=C=C1NC | 20 | ring closure (ring of 4) |
| C#C[C-](C=C)[NH+]=C | 2 | [1,4] hydrogen shift |